[R]C=CP ([1,3] hydrogen shift): computed barriers for 24 substituents R (gas phase, electronic energies; closed-shell steps only; lowest routes found; ±1.8 kJ/mol)

R = dimethylphosphino: CP(C)/C=C/P → CP(C)CC=P

R,barrier relative to R = H / kJ/mol,reaction energy / kJ/mol
4-methylphenyl,-11,+9
phenoxy,-8,+16
methoxy,-8,+23
dimethylphosphino,-8,-8
hydroxy,-7,+26
amino,-5,+29
tert-butyl,-4,-4
2-furyl,-4,+15
methoxymethyl,-2,-7
dihydroxyboryl,-2,-5
carboxymethyl,-2,-5
isopropyl,-1,-4
methyl,-1,-2
fluoromethyl,0,-4
trimethylsilyl,0,-11
H,0,-11
2-hydroxyethyl,+3,+2
aminomethyl,+3,-7
bromo,+8,-9
fluoro,+10,+1
mercapto,+17,+4
cyclopropyl,+26,+1
cyclobutyl,+31,-2
allyl,+32,-2
(R = H: 254 kJ/mol)